Computed barriers and reaction energies (electronic energies, gas phase; relative to separate molecules; machine-learned potential)

CO/[CH:4]=C/C=[CH2:3].COC[C:2]1=[CH:1]C1 → COC[C@@:2]12C[C@@H:1]1[C@@H:4](OC)C=C[CH2:3]2 ([4+2] cycloaddition): formed C1–C4, C2–C3; Ea = 62 ± 2 kJ/mol, ΔE -278 ± 2 kJ/mol

C/C(C(N)=[C:2]=O)=C(\C)[NH2:1] → CC(/C(C)=C(/N)[CH:2]=O)=[NH:1] ([1,5] hydrogen shift): broken N1–H3; formed C2–H3; Ea = 89 ± 3 kJ/mol, ΔE -66 ± 3 kJ/mol

C/C([NH2:1])=[C:2](\C)[C:3](N)=[C:4]=O → CC(=[NH:1])[C@@:2]1(C)[C@H:3](N)[C:4]1=O (rearrangement): broken N1–H5; formed C2–C4, C3–H5; Ea = 183 ± 3 kJ/mol, ΔE 55 ± 3 kJ/mol

C/C(N)=C(/C(N)=[C:2]=O)[CH3:1] → CC(=[NH2+])C(/C(N)=[CH:2]/[O-])=[CH2:1] ([1,4] hydrogen shift): broken C1–H3; formed C2–H3; Ea = 186 ± 3 kJ/mol, ΔE 72 ± 9 kJ/mol

C#CN[C:1]12N=[C:3]1[CH2:2]2 → C#CN[C:1]([N+]#[C-:3])=[CH2:2] (rearrangement): broken C1–C3, C2–C3; Ea = 4 ± 2 kJ/mol, ΔE -178 ± 2 kJ/mol

C#CN[C:1]12N=[C:3]1[CH2:2]2 → C#CN[C:1]#[N+][C-:3]=[CH2:2] (rearrangement): broken C1–C2, C1–C3; Ea = 118 ± 2 kJ/mol, ΔE -48 ± 2 kJ/mol